Easiest reactions found, calculated (gas phase, no zero-point energy; products apart; machine-learned potential, ±0.7 kcal/mol)

# CC1=CC(N)(CN)CCO1

| product | barrier (kcal/mol) | reaction energy (kcal/mol) |
|---|---|---|
| C=C.CC(=O)/C=C(\N)CN | 51.4 | 13.9 |
| CC1=CC(CN)=CCO1.N | 72.7 | 16.2 |
| CC1=CC(=N)CCO1.[CH2-][NH3+] | 73.3 | 80.1 |
| C=CC(N)(CN)CC(C)=O | 78.3 | 5.4 |
| C[C@H]1OCC[C@]2(CN)N[C@H]12 | 93.2 | 17.9 |
| C=N.CC1=CC(N)CCO1 | 101.6 | 26.3 |
| C/C=C/C(N)(CN)CC=O | 106.2 | 9.8 |

* * *

# COC(=O)c1ccc(Br)[nH]1

| product | barrier (kcal/mol) | reaction energy (kcal/mol) |
|---|---|---|
| CO/C(O)=C1\C=CC(Br)=N1 | 29.8 | 23.2 |
| COC(=O)C1C=CC(Br)=N1 | 54.2 | 20.9 |
| COC(=O)C1=NC(Br)C=C1 | 55.8 | 21.0 |
| C=O.O[C]c1ccc(Br)[nH]1 | 102.7 | 85.8 |
| COC1(Br)C=CC(=C=O)N1 | 104.8 | 48.6 |